Lowest calculated barriers found (gas phase, electronic energies; reactants and products apart; closed-shell steps only; machine-learned potential)

Reactions of C=C(C(=S)OC)N(C)C
- COC1=C(N(C)C)CS1: energy change +14.7 ± 0.7 kcal/mol, activation energy 39.0 ± 0.6 kcal/mol
- CN(C)C1(C)COC1=S: energy change +0.3 ± 0.6 kcal/mol, activation energy 69.3 ± 0.6 kcal/mol
- C=O.CC(=C=S)N(C)C: energy change +30.9 ± 0.6 kcal/mol, activation energy 73.1 ± 0.6 kcal/mol
- C=[O+]/C([S-])=C(/C)N(C)C: energy change +37.4 ± 2.1 kcal/mol, activation energy 73.9 ± 2.1 kcal/mol
- C=C(C=S)N(C)C.C=O: energy change +24.8 ± 0.6 kcal/mol, activation energy 86.0 ± 0.6 kcal/mol

Reactions of SC1N2ON12
- O=N/N=C/S: energy change -57.2 ± 0.3 kcal/mol, activation energy 22.5 ± 2.0 kcal/mol
- O=N/N=C\S: energy change -55.0 ± 0.3 kcal/mol, activation energy 26.6 ± 2.0 kcal/mol
- O=NNC=S: energy change -69.0 ± 0.4 kcal/mol, activation energy 42.4 ± 0.4 kcal/mol

Reactions of C=CNC1=NC1.CC(N)(F)CCl
- C=CN[C@]1(N[C@@](C)(F)CCl)CN1: energy change -16.2 ± 0.8 kcal/mol, activation energy 50.1 ± 0.9 kcal/mol
- CC(F)(CCl)NCCNC1=NC1: energy change -12.3 ± 0.8 kcal/mol, activation energy 59.7 ± 0.8 kcal/mol

Reactions of C/C(C=O)=N/C=C=N
- C/C(=C/O)N=C=C=N: energy change +16.6 ± 0.6 kcal/mol, activation energy 32.3 ± 0.6 kcal/mol
- C/C(C=O)=N/C1C=N1: energy change +16.7 ± 0.6 kcal/mol, activation energy 59.9 ± 0.6 kcal/mol

Reactions of N=C/C=C/ON.NCCC(=S)S
- NCC[C@]1(S)NC=C[C@@H](ON)S1: energy change -22.9 ± 0.8 kcal/mol, activation energy 15.5 ± 0.9 kcal/mol
- N=CCC(ON)SC(=S)CCN: energy change -17.9 ± 0.8 kcal/mol, activation energy 23.0 ± 0.8 kcal/mol
- NC/C=C(/S)SC(N)/C=C/ON: energy change -6.4 ± 0.8 kcal/mol, activation energy 24.4 ± 0.8 kcal/mol
- NCCC(=S)SNC/C=C/ON: energy change -6.5 ± 0.8 kcal/mol, activation energy 32.9 ± 0.9 kcal/mol

Reactions of CC#C/N=C(C)/C(C)=C(/N)F
- C=C(N=C=CC)/C(C)=C(/N)F: energy change +1.7 ± 0.8 kcal/mol, activation energy 51.2 ± 0.8 kcal/mol
- CC#CN/C(C)=C(\C)C(=N)F: energy change -1.9 ± 0.8 kcal/mol, activation energy 56.6 ± 0.8 kcal/mol

Reactions of O=C1N=C(Cl)C(=S)C(=O)CN1
- O=C1CN=C(O)N=C(Cl)C1=S: energy change +9.5 ± 0.8 kcal/mol, activation energy 45.4 ± 0.8 kcal/mol
- N#CC(=S)C(=O)CNC(=O)Cl: energy change -4.2 ± 0.8 kcal/mol, activation energy 65.3 ± 0.8 kcal/mol
- O=C1N=C(Cl)C(=S)C2(O)CN12: energy change +22.9 ± 0.8 kcal/mol, activation energy 65.7 ± 0.8 kcal/mol
- N=CC(=O)C(=S)C(Cl)N=C=O: energy change +12.8 ± 0.8 kcal/mol, activation energy 73.8 ± 0.8 kcal/mol
- O=C1CNC2=N[C@]3(Cl)S[C@@]13O2: energy change +77.5 ± 0.8 kcal/mol, activation energy 83.7 ± 0.8 kcal/mol
- O=C=CNC(=O)/N=C(/Cl)C=S: energy change +20.1 ± 0.8 kcal/mol, activation energy 94.5 ± 0.8 kcal/mol

Reactions of N=C1C[BH-]2[NH2+]C2C(=O)O1
- N#CC[BH-]1[NH2+]C1C(=O)O: energy change -11.6 ± 0.6 kcal/mol, activation energy 31.4 ± 0.6 kcal/mol
- [NH2+]=C1C[BH-]2NC2C(=O)O1: energy change +11.2 ± 0.6 kcal/mol, activation energy 33.2 ± 0.7 kcal/mol
- N=C(O)C[BH-]1NC1C#[O+]: energy change +31.3 ± 0.6 kcal/mol, activation energy 40.1 ± 0.6 kcal/mol
- N=C1CB(N)CC(=O)O1: energy change -39.0 ± 0.6 kcal/mol, activation energy 55.1 ± 2.1 kcal/mol
- N=C1CBNCC(=O)O1: energy change -15.5 ± 0.6 kcal/mol, activation energy 61.1 ± 0.7 kcal/mol
- N=C1C[BH-]2[NH2+]C2=C(O)O1: energy change +52.0 ± 0.6 kcal/mol, activation energy 71.5 ± 0.6 kcal/mol
- CBNC=C=O.N=C=O: energy change +12.4 ± 0.6 kcal/mol, activation energy 91.5 ± 0.6 kcal/mol
- O=C1O[C]NC[BH-]2[NH2+]C21: energy change +45.9 ± 0.6 kcal/mol, activation energy 93.0 ± 0.6 kcal/mol
- C[BH-]1[NH2+]C1C(=O)OC#N: energy change +18.7 ± 0.6 kcal/mol, activation energy 108.3 ± 0.6 kcal/mol

Reactions of CCCOC1C(O)=C1O
- CCCO/C=C(\O)[C]O: energy change -3.1 ± 0.4 kcal/mol, activation energy 38.5 ± 0.4 kcal/mol
- CCCO.O=C1C=C1O: energy change -6.0 ± 0.4 kcal/mol, activation energy 42.3 ± 0.4 kcal/mol
- CCC=O.OC1=CC1O: energy change +2.3 ± 0.4 kcal/mol, activation energy 44.3 ± 0.4 kcal/mol
- CCCO[C@H]1C(=O)[C@@H]1O: energy change -10.4 ± 0.4 kcal/mol, activation energy 65.9 ± 0.4 kcal/mol
- C=CC.OC1=C(O)C1O: energy change +15.4 ± 0.4 kcal/mol, activation energy 72.8 ± 0.4 kcal/mol

Reactions of Cl/N=C\C1OO1
- O=CO/C=N\Cl: energy change -82.5 ± 0.4 kcal/mol, activation energy 29.4 ± 2.2 kcal/mol
- C#N.O=COCl: energy change -56.8 ± 0.4 kcal/mol, activation energy 29.4 ± 0.4 kcal/mol
- [O-]/[O+]=C\C=N/Cl: energy change +21.6 ± 0.4 kcal/mol, activation energy 41.4 ± 0.5 kcal/mol
- N=C(Cl)C1OO1: energy change -27.4 ± 0.4 kcal/mol, activation energy 74.3 ± 0.4 kcal/mol

Reactions of CC#C[C@](O)(ON)[C@H](C)O
- CC=C=C(O)C(C)O.N=O: energy change +33.2 ± 0.7 kcal/mol, activation energy 49.5 ± 0.7 kcal/mol
- CC=C=C(O)ON.CC=O: energy change +23.5 ± 0.7 kcal/mol, activation energy 55.9 ± 0.7 kcal/mol
- C#CC.CC(O)C(=O)ON: energy change +2.2 ± 0.7 kcal/mol, activation energy 72.8 ± 0.7 kcal/mol
- CC1=C[C@](O)(ON)[C@H](C)O1: energy change -27.6 ± 0.7 kcal/mol, activation energy 79.4 ± 0.7 kcal/mol

Reactions of NOC1=CN(F)OCO1
- NOC1(F)C=NOCO1: energy change -51.2 ± 0.6 kcal/mol, activation energy 19.3 ± 0.6 kcal/mol
- C=O.NOC(=O)/C=N/F: energy change -27.0 ± 0.6 kcal/mol, activation energy 20.8 ± 0.6 kcal/mol